Computed reactions, easiest found (electronic energies, gas phase; relative to separate molecules; products apart, ions in contact)

# O=[N+]([O-])N1C=CCC1

| product | reaction energy (kJ/mol) | barrier (kJ/mol) | kind |
|---|---|---|---|
| O=NOC1C=NCC1 | -57 ± 2 | 150 ± 2 | [2,3] sigmatropic shift |
| C1=CN=CC1.O=NO | -6 ± 2 | 186 ± 2 |  |
| C=CC=[N+]=C.O=N[O-] | 213 ± 2 | 249 ± 3 |  |

# O=C1OC[C@@H]2C(=O)[C@H]12

| product | reaction energy (kJ/mol) | barrier (kJ/mol) | kind |
|---|---|---|---|
| O=C1C=CCO1.[C-]#[O+] | -100 ± 1 | 164 ± 1 | retro-[2+1] cycloaddition |
| O=C1C2=C(O)OCC12 | 162 ± 1 | 305 ± 1 | [1,3] hydrogen shift |
| O=c1ccoc(O)c1 | -95 ± 2 | 328 ± 1 |  |
| O=C[C@@H]1C(=O)[C@@H]1C=O | 88 ± 1 | 347 ± 1 |  |

# O=C1CC(=O)N(F)C(=O)N1

| product | reaction energy (kJ/mol) | barrier (kJ/mol) | kind |
|---|---|---|---|
| O=C1CC(O)=NC(=O)N1F | 51 ± 3 | 195 ± 3 | [1,3] hydrogen shift |
| O=C1CC(=O)N(F)C(O)=N1 | 78 ± 3 | 211 ± 3 | [1,3] hydrogen shift |
| O=c1cc(O)n(F)c(=O)[nH]1 | 46 ± 3 | 272 ± 3 | [1,3] hydrogen shift |
| O=C=CC(=O)NC(=O)NF | 129 ± 3 | 286 ± 3 |  |
| O=C1CN(C(=O)F)C(=O)N1 | -249 ± 3 | 308 ± 3 |  |
| NC(=O)N(F)C(=O)C=C=O | 91 ± 3 | 310 ± 3 |  |
| O=C=NC(=O)C/C(O)=N/F | 59 ± 3 | 314 ± 3 |  |
| O=C=NC(=O)CC(=O)NF | 67 ± 3 | 331 ± 3 |  |

# CC1(F)C=C1N.NC(=O)C=C=O

| product | reaction energy (kJ/mol) | barrier (kJ/mol) | kind |
|---|---|---|---|
| C[C@@]1(F)[C@H]2C(=O)C=C(N)O[C@]21N | -155 ± 4 | 50 ± 4 | [4+2] cycloaddition |
| C[C@@]1(F)C(=N)[C@@H]1C(=O)CC(N)=O | -114 ± 4 | 146 ± 4 | addition |